Isomers by computed energy, kcal/mol (gas phase, no zero-point energy; best shapes found; ±0.8 kcal/mol)

N#CC(CCC(=O)O)C(=O)O  0
N#CC1=C(O)OC(O)(O)CC1  23
N#CC(CC=C(O)O)C(=O)O  26
N#CC1CC=C(O)OC1(O)O  29